Calculated relative energies of isomers, kcal/mol (electronic energies, gas phase; best shapes found; from a machine-learned potential, ±0.5 kcal/mol)

| isomer | energy |
|---|---|
| O=C1CNC(Cl)O1 | 0.0 |
| Cl[C@@H]1N[C@@]2(CO2)O1 | 52.1 |
| [O-]CC1=[NH+]C(Cl)O1 | 87.7 |